Dissociation, calculated (gas phase, electronic energies; products in contact; closed-shell steps only)

(reaction energy; kJ/mol)
- Nc1ccc(Br)[nH]1 → NC1=CC=C=[NH+]1.[Br-]: 223 ± 2
- CCCSCN(C)CC → C=[N+](C)CC.CCC[S-]: 173 ± 3
- NOC1=CCC=C=N1 → C1=CCC=C=[N+]=1.N[O-]: 302 ± 9
- NC(Cl)C[S-] → [Cl-].[NH2+]=CC[S-]: -56 ± 1
- CC(O)=C=CSN → C#CC(C)=[OH+].N[S-]: 210 ± 9
- CCS/N=C/C(CC)N=S → C#[N+]SCC.CC/C=N\[S-]: 218 ± 9